Easiest reactions found, calculated (gas phase, electronic energies; reactants and products apart; closed-shell steps only; ±0.5 kcal/mol)

reactant: C#N.CCC1CO1
product: CCC(C#N)CO
barrier: 51.4 kcal/mol
reaction energy: -41.0 kcal/mol

reactant: C#N.CCC1CO1
product: CCC(O)CC#N
barrier: 58.5 kcal/mol
reaction energy: -43.2 kcal/mol

reactant: C#N.C=CC1CO1
product: N=CC/C=C1\CO1
barrier: 42.1 kcal/mol
reaction energy: -1.6 kcal/mol

reactant: C#N.C=CC1CO1
product: C=NC/C=C1\CO1
barrier: 51.2 kcal/mol
reaction energy: 6.9 kcal/mol

reactant: C#N.C=CC1CO1
product: C=CC1CN=CO1
barrier: 62.7 kcal/mol
reaction energy: -37.9 kcal/mol

reactant: C#N.C=CC1CO1
product: C1=N[C@@H]2CO[C@@H]2C1
barrier: 66.9 kcal/mol
reaction energy: -29.1 kcal/mol

reactant: C#N.COC(=O)C1CO1
product: COC(=O)C(O)CC#N
barrier: 63.4 kcal/mol
reaction energy: -44.3 kcal/mol

reactant: C#N.COC(=O)C1CO1
product: COC(=O)C(C#N)CO
barrier: 64.3 kcal/mol
reaction energy: -39.6 kcal/mol

reactant: C#N.COC(=O)C1CO1
product: N=CCOC(=O)C1CO1
barrier: 78.6 kcal/mol
reaction energy: -7.4 kcal/mol

reactant: C#N.COC(=O)C1CO1
product: COC(=O)[C@@H]1O[C@@H]1C=N
barrier: 93.9 kcal/mol
reaction energy: -11.0 kcal/mol

reactant: C#N.C1O[C@@H]1[C@@H]1CO1
product: N#C[C@@H](CO)[C@@H]1CO1
barrier: 54.2 kcal/mol
reaction energy: -40.7 kcal/mol

reactant: C#N.CC(=O)OC1CO1
product: C=C(OC=N)OC1CO1
barrier: 45.7 kcal/mol
reaction energy: 19.5 kcal/mol

reactant: C#N.CC(=O)OC1CO1
product: CC(=O)OC(C#N)CO
barrier: 46.0 kcal/mol
reaction energy: -34.9 kcal/mol

reactant: C#N.CC(=O)OC1CO1
product: C[C@@](O)(C#N)O[C@H]1CO1
barrier: 49.9 kcal/mol
reaction energy: 0.6 kcal/mol

reactant: C#N.NC(=O)C1CO1
product: N=COC(=N)C1CO1
barrier: 29.8 kcal/mol
reaction energy: 8.7 kcal/mol

reactant: C#N.NC(=O)C1CO1
product: N=CO/C(N)=C1\CO1
barrier: 55.1 kcal/mol
reaction energy: 31.6 kcal/mol

reactant: ClCC1CO1.F
product: OCC(F)CCl
barrier: 41.0 kcal/mol
reaction energy: -25.2 kcal/mol

reactant: ClCC1CO1.F
product: Cl.FCC1CO1
barrier: 53.6 kcal/mol
reaction energy: 6.7 kcal/mol

reactant: ClCC1CO1.F
product: FCOCCCl
barrier: 70.7 kcal/mol
reaction energy: -20.4 kcal/mol

reactant: F.FC(F)C1CO1
product: OCC(F)C(F)F
barrier: 48.3 kcal/mol
reaction energy: -25.1 kcal/mol